Lowest calculated barriers found (gas phase, no zero-point energy; products apart; from a machine-learned potential, ±1.3 kcal/mol)

Reactions of CC(=O)OC(CCF)c1ccc(C(F)(F)F)cc1

| product | barrier (kcal/mol) | reaction energy (kcal/mol) |
|---|---|---|
| CC(=O)O.FC/C=C\c1ccc(C(F)(F)F)cc1 | 52.5 | +16.4 |